Isomers by computed energy, kJ/mol (gas phase, electronic energies; best shapes found; from a machine-learned potential, ±3 kJ/mol)

| isomer | energy |
|---|---|
| CC1=CCC/C(=N\O)CC1 | 0 |
| C=C1CCC/C(=N/O)CC1 | 4 |
| C1CC2=NOCC(C1)CC2 | 58 |
| C[C@@]12CCC[C@]1(N=O)CC2 | 79 |

| isomer | energy |
|---|---|
| CSc1ccc(S(C)=O)[nH]1 | 0 |
| CSC1=NC(S(C)=O)C=C1 | 33 |
| CSC1=CCC2(CS2=O)N1 | 73 |
| [CH2-][S+](O)c1ccc(SC)[nH]1 | 113 |
| CSOC1(SC)C=C[C]N1 | 230 |